Calculated reactions, lowest barriers found (electronic energies, gas phase; reactants and products apart; closed-shell steps only)

**CC(=C=C=O)C1CCC1**
→ C1=CCC1.CC=C=C=O: ΔE 141 ± 2 kJ/mol   Ea = 299 ± 8 kJ/mol
→ C/C1=C\CCCOC#C1: ΔE 256 ± 2 kJ/mol   Ea = 325 ± 2 kJ/mol
→ CC(C#CO)=C1CCC1: ΔE 74 ± 2 kJ/mol   Ea = 330 ± 2 kJ/mol

**C1=COOOC1.C=C(N)O**
→ N=C(O)CC1COOOC1: ΔE -142 ± 3 kJ/mol   Ea = 154 ± 3 kJ/mol

**FC#CC(F)Cl.O=C/N=C1/CS1**
→ O=CN1C(=S)CC(C(F)Cl)=C1F: ΔE -383 ± 4 kJ/mol   Ea = 73 ± 4 kJ/mol
→ FC1=C([C@@H](F)Cl)OC=N[C@@]12CS2: ΔE -286 ± 4 kJ/mol   Ea = 111 ± 4 kJ/mol
→ OC(/N=C1/CS1)C(F)=C=C(F)Cl: ΔE -106 ± 4 kJ/mol   Ea = 129 ± 4 kJ/mol